Isomers, calculated energies in kJ/mol (electronic energies, gas phase; best shapes found; from a machine-learned potential, ±2 kJ/mol)

CC1(Cl)CC(=N)CO1  0
N=C1COCC(Cl)C1  24
C=C(Cl)CC(=N)CO  60
C=C(Cl)C/C(N)=C\O  84
OC[C@@]12C[C@]1(Cl)CN2  173

CNC(=S)C(N)ON  0
NCC(=S)C(N)ON  71
NO[C@@H](N)[C@@]1(S)CN1  113

C=C=CC(=N)C(=C)C  0
C=C1C=C(C(=C)C)N1  9
C=C=CC1=NC1(C)C  81

[O-]C(O)c1ccc(C(F)(F)F)cc1  0
[O-]/C=C1/C=CC(C(F)(F)F)=CC1O  19
O=CC1(O)C=C[C-](C(F)(F)F)C=C1  70

C=C=C(Cl)C(C)=O  0
CC(=O)C#CCCl  13
CC(=C=C=O)CCl  14
C=C(O)C#CCCl  54
CC(O)=C=C=CCl  74
O=C1C/C1=C/CCl  89

[C-]#[N+][C@H](CC)[C@@H](C)O  0
CC[C@@]1([C@@H](C)O)C=N1  91
CC[C@]12N[C@H]1O[C@@H]2C  102

COC1=NB(N)OC1C  0
COC1=C(C)OB(N)N1  48
CC(=O)C(=O)N(C)BN  93
CO/C(=N/BN)C(C)=O  167
COC1=NBNC1(C)O  175

N=C/C=C(\O)C=O  0
C=NCC(=O)C=O  60
O=CC(=O)C1CN1  77
C=[NH+]/C=C(\[O-])C=O  86

CP1C[C@@H](CN)O[C@@H]1Cl  0
CP1C[C@@H](CN)O[C@H]1Cl  1
C=C(CN)OC(Cl)PC  100

C[C@@H](C=O)[C@H]([O-])C#N  0
COC(C#N)/C=C\[O-]  33
CO[C@@H]1[C-]=N[C@@H]1C=O  310